Calculated reaction path (gas phase, no zero-point energy; from a machine-learned potential, ±1.3 kcal/mol)

FC#C[C-]1C2O[S+]12 → O=CC(=S)C#CF

8
reactant, positions in Å
F -3.496 -0.229 0.691
C -2.243 -0.098 0.483
C -1.067 0.013 0.275
C 0.312 0.175 0.068
C 1.265 -0.334 -0.741
O 2.401 0.332 -0.339
S 1.522 1.203 0.835
H 1.319 -1.060 -1.533

8
transition state, 23.6 kcal/mol above the reactant
F -3.478 -0.169 0.536
C -2.215 -0.057 0.411
C -1.025 0.047 0.276
C 0.364 0.191 0.151
C 1.298 -0.337 -0.725
O 2.397 0.340 -0.624
S 1.423 1.208 1.068
H 1.248 -1.219 -1.352

8
product, -21.6 kcal/mol relative to the reactant
F -3.278 -0.497 0.213
C -2.043 -0.204 0.266
C -0.885 0.104 0.360
C 0.501 0.422 0.382
C 1.312 -0.246 -0.716
O 2.422 0.097 -1.017
S 1.190 1.403 1.477
H 0.794 -1.076 -1.224

Bond lengths, start to saddle to product (Å; atoms in order): C5–S7 2.22, 2.37, 2.75; O6–S7 1.70, 2.14, 3.07